Partners for C#CCC1=CC1: lowest computed barriers found (electronic energies, gas phase; relative to separate molecules; from a machine-learned potential)

| partner | products | barrier (kJ/mol) | reaction energy (kJ/mol) |
|---|---|---|---|
| methylborane | CB/C=C/CC1=CC1 | -9 ± 2 | -216 ± 2 |
| phosphaethene | C#C/C=C1/CC1PC | 56 ± 2 | -204 ± 2 |
| furan | C#CC[C@@]12C[C@@H]1[C@@H]1C=C[C@H]2O1 | 72 ± 2 | -127 ± 2 |
| pyridine | C#CC[C@@]12C[C@@H]1[C@H]1C=C[C@@H]2C=N1 | 83 ± 4 | -117 ± 4 |
| nitric acid | C#CC[C@@]12C[C@@H]1ON(O)O2 | 88 ± 3 | -129 ± 3 |
| phenol | C#CCC1(C2C=CC=CC2=O)CC1 | 101 ± 2 | -132 ± 2 |
| isoprene | CC1=CCC=C(CC2=CC2)C1 | 108 ± 2 | -254 ± 2 |
| 2-methoxybutadiene | COC1=CCC(CC2=CC2)=CC1 | 116 ± 2 | -253 ± 2 |
| N,N-dimethylvinylamine | CC(C=C=CC1=CC1)N(C)C | 129 ± 3 | -109 ± 3 |
| ammonia | C#CC[C-]1CC1[NH3+] | 140 ± 2 | 122 ± 2 |
| aniline | C=C(CC1=CC1)C1C=CC=CC1=N | 186 ± 4 | -42 ± 4 |